Calculated relative energies of isomers, kcal/mol (gas phase, electronic energies; best shapes found; from a machine-learned potential, ±0.6 kcal/mol)

isomer,energy
CCC1C[SiH2]NC1(C)C,0
CCC(C[SiH2]C)C(C)=N,21
C=C(N)C(CC)C[SiH2]C,24

isomer,energy
C=C1C=C/C(=C\C)C(=C)O1,0
C=C1C=C/C(=C/C)C(=C)O1,0
C=CC1=C=C(C)OC(=C)C1,40
C=C1CC2=C(C(=C)O1)C2C,51
C[C@@H]1C2=C1[C@]13CC[C@@]1(C2)O3,90
C[C@@H]1C2=C1[C@@]13CC[C@]1(C2)O3,93
C=C1C=C2[C-](C(=C)[OH+]1)C2C,109

isomer,energy
CCC(CO)C(C)=S,0
CC(=S)CCCCO,2
C[C@@]1(S)CC[C@@H]1CO,8

isomer,energy
O=C(O)C1=CCNC1,0
C=NC/C=C/C(=O)O,13
C=NCC(=C)C(=O)O,13
[O-]/C(O)=C1\CC=[NH+]C1,40
[O-]/C(O)=C1/CC=[NH+]C1,40
C=NCC=C=C(O)O,58

isomer,energy
N=C1OCCC1CBr,0
NC1C=C(Br)CCO1,11
NC1OCC/C1=C\Br,14
NCC/C(C=O)=C\Br,17
N=C/C(=C/Br)CCO,21
N=COCC/C=C\Br,22
BrC[C@@]12CCO[C@@H]1N2,27

isomer,energy
CCS[Si](F)(CC(C)=N)NC,0
CCS[Si](F)(/C=C(\C)N)NC,1
CCS[Si@@]1(F)[C@@H]([C@H](C)N)N1C,42
[CH2-]/C([NH3+])=C\[Si](F)(NC)SCC,56